Partners for C=NCC(=O)OC: lowest calculated barriers found (electronic energies, gas phase; relative to separate molecules; from a machine-learned potential)

formonitrile oxide: COC(=O)CN1C=NOC1, barrier 11.7 ± 0.7 kcal/mol, ΔE -41.8 ± 0.7 kcal/mol
acetic acid: C=NCC(O)(OC)OC(C)=O, barrier 13.8 ± 0.8 kcal/mol, ΔE 1.4 ± 0.8 kcal/mol
ozone: C=NC(OOO)C(=O)OC, barrier 18.8 ± 2.1 kcal/mol, ΔE -46.4 ± 0.7 kcal/mol
hydrogen chloride: C=NCC(O)(Cl)OC, barrier 21.0 ± 0.6 kcal/mol, ΔE 0.3 ± 0.6 kcal/mol
isoprene: C=CC(C)(C)C/N=C/C(=O)OC, barrier 32.9 ± 0.8 kcal/mol, ΔE -22.7 ± 0.8 kcal/mol
furan: COC(=O)/C=N\CC1CC=CO1, barrier 37.9 ± 0.8 kcal/mol, ΔE -7.9 ± 0.8 kcal/mol